Computed reactant, transition state and product (gas phase, no zero-point energy; ±2 kJ/mol)

C/C(Br)=C(C)/C=C/N → CC1=C[C@@H](N)[C@@]1(C)Br (ring closure (ring of 4))

Reactant (Å):
C -2.542 -0.846 -0.087
C -1.321 -0.014 0.140
Br -1.645 1.280 1.512
C -0.135 -0.092 -0.484
C 0.078 -1.052 -1.630
C 1.060 0.699 -0.164
C 1.566 0.851 1.067
N 2.760 1.489 1.373
H -3.390 -0.214 -0.350
H -2.808 -1.377 0.827
H -2.391 -1.580 -0.873
H 0.693 -1.894 -1.307
H -0.843 -1.439 -2.054
H 0.626 -0.545 -2.425
H 1.607 1.106 -1.009
H 1.071 0.406 1.919
H 3.102 2.116 0.665
H 2.792 1.902 2.288

Transition state (Å), 141 kJ/mol above it:
C -1.778 -1.011 0.535
C -0.726 0.031 0.292
Br -1.357 1.752 0.935
C 0.101 0.026 -0.874
C -0.279 -0.597 -2.180
C 1.307 0.565 -0.507
C 1.388 0.467 0.914
N 1.906 1.461 1.690
H -2.693 -0.794 -0.025
H -2.045 -1.060 1.588
H -1.409 -1.990 0.225
H -0.382 -1.679 -2.077
H -1.231 -0.212 -2.544
H 0.488 -0.409 -2.930
H 2.055 1.045 -1.127
H 1.335 -0.507 1.374
H 1.657 2.402 1.437
H 1.947 1.305 2.680

Product (Å), at 14 kJ/mol:
C -1.165 -1.204 0.792
C -0.429 0.052 0.387
Br -1.558 1.602 0.795
C 0.140 0.107 -1.008
C -0.550 0.011 -2.315
C 1.409 0.203 -0.583
C 1.071 0.205 0.890
N 1.521 1.348 1.632
H -2.090 -1.319 0.229
H -1.409 -1.186 1.853
H -0.525 -2.065 0.592
H -1.086 -0.936 -2.400
H -1.287 0.810 -2.408
H 0.155 0.087 -3.139
H 2.362 0.236 -1.095
H 1.378 -0.697 1.426
H 1.203 2.201 1.189
H 1.143 1.342 2.569

Changing bonds at start, saddle and product (Å; atoms numbered as listed): C2-C7 3.15, 2.25, 1.59